Easiest reactions found, calculated (electronic energies, gas phase; relative to separate molecules)

reactant: C#CCCN=C=S.FB(F)F
product: F/C=C(/CCN=C=S)B(F)F
reaction energy: 3 ± 1 kcal/mol
barrier: 37 ± 1 kcal/mol

reactant: C#CCCN=C=S.FB(F)F
product: F/C=C1/CCN=C1SB(F)F
reaction energy: -3 ± 1 kcal/mol
barrier: 42 ± 1 kcal/mol

reactant: C1=CCC=C1.Cc1ccc(CN=C=S)cc1
product: C[C@]12C=CC(CN=C=S)=C[C@H]1[C@H]1C=C[C@@H]2C1
reaction energy: 4 ± 1 kcal/mol
barrier: 36 ± 1 kcal/mol

reactant: C1=CCC=C1.CC(=O)OCN=C=S
product: CC(=O)OCNC(=S)C1C=CC=C1
reaction energy: -20 ± 1 kcal/mol
barrier: 36 ± 1 kcal/mol

reactant: C1=CCC=C1.CC(=O)OCN=C=S
product: CC(=O)OC/N=C(/S)C1C=CC=C1
reaction energy: -5 ± 1 kcal/mol
barrier: 40 ± 1 kcal/mol

reactant: C1=CCC=C1.CC(=O)OCN=C=S
product: O=C(CC1C=CCC1)OCN=C=S
reaction energy: -19 ± 1 kcal/mol
barrier: 50 ± 1 kcal/mol

reactant: C1=CCC=C1.CN(C)CN=C=S
product: CN(C)CN1C(=S)[C@H]2C=C[C@@H]1C2
reaction energy: -14 ± 1 kcal/mol
barrier: 30 ± 1 kcal/mol

reactant: C1=CCC=C1.CN(C)CN=C=S
product: CN(C)/C=N/C(=S)C1C=CCC1
reaction energy: -21 ± 1 kcal/mol
barrier: 38 ± 1 kcal/mol

reactant: C1=CCC=C1.CN(C)CN=C=S
product: CN(C)C/N=C/SC1C=CC=C1
reaction energy: 3 ± 1 kcal/mol
barrier: 48 ± 1 kcal/mol

reactant: C1=CCC=C1.CN(C)CN=C=S
product: CN(C)[C@H](N=C=S)[C@@H]1C=CCC1
reaction energy: -22 ± 1 kcal/mol
barrier: 50 ± 2 kcal/mol

reactant: C1=CCC=C1.CN(C)CN=C=S
product: CN(CN=C=S)CC1C=CCC1
reaction energy: -18 ± 1 kcal/mol
barrier: 55 ± 2 kcal/mol

reactant: C1=CCC=C1.S=C=NCBr
product: BrC/N=C1\S[C@H]2C=C[C@@H]1C2
reaction energy: -18 ± 1 kcal/mol
barrier: 18 ± 1 kcal/mol

reactant: C1=CCC=C1.S=C=NCBr
product: BrC/N=C1/S[C@H]2C=C[C@@H]1C2
reaction energy: -14 ± 1 kcal/mol
barrier: 20 ± 1 kcal/mol

reactant: C1=CCC=C1.S=C=NCBr
product: S=C(NCBr)C1C=CC=C1
reaction energy: -20 ± 1 kcal/mol
barrier: 35 ± 1 kcal/mol

reactant: C1=CCC=C1.S=C=NCBr
product: S/C(=N\CBr)C1C=CC=C1
reaction energy: -9 ± 1 kcal/mol
barrier: 36 ± 1 kcal/mol

reactant: C1=CCC=C1.S=C=NCBr
product: S=C(/N=C\Br)C1C=CCC1
reaction energy: -10 ± 1 kcal/mol
barrier: 37 ± 1 kcal/mol

reactant: C1=CCC=C1.S=C=NCBr
product: Br/C=N\[C]SC1C=CCC1
reaction energy: 21 ± 1 kcal/mol
barrier: 42 ± 2 kcal/mol

reactant: C1=CCC=C1.S=C=NCBr
product: C=NC(=S)[C@H]1C=CC[C@H]1Br
reaction energy: -7 ± 1 kcal/mol
barrier: 49 ± 1 kcal/mol

reactant: C1=CCC=C1.NCCN=C=S
product: NC/C=N/C(=S)C1CC=CC1
reaction energy: -7 ± 1 kcal/mol
barrier: 37 ± 1 kcal/mol

reactant: C1=CCC=C1.NCCN=C=S
product: NC/C=N/C(=S)C1C=CCC1
reaction energy: -8 ± 1 kcal/mol
barrier: 40 ± 1 kcal/mol

reactant: C1=CCC=C1.FCCN=C=S
product: FCCN1C(=S)[C@H]2C=C[C@@H]1C2
reaction energy: -17 ± 1 kcal/mol
barrier: 25 ± 1 kcal/mol

reactant: C1=CCC=C1.FCCN=C=S
product: FCC/N=C1/S[C@H]2C=C[C@@H]1C2
reaction energy: -12 ± 1 kcal/mol
barrier: 25 ± 1 kcal/mol

reactant: C1=CCC=C1.FCCN=C=S
product: FCCNC(=S)C1C=CC=C1
reaction energy: -19 ± 1 kcal/mol
barrier: 35 ± 1 kcal/mol

reactant: C1=CCC=C1.FCCN=C=S
product: FC/C=N\C(=S)C1C=CCC1
reaction energy: -5 ± 1 kcal/mol
barrier: 39 ± 1 kcal/mol

reactant: C1=CCC=C1.FCCN=C=S
product: FC/C=N\C(=S)C1CC=CC1
reaction energy: -4 ± 1 kcal/mol
barrier: 39 ± 1 kcal/mol

reactant: C1=CCC=C1.FCCN=C=S
product: FCC/N=C(/S)C1C=CC=C1
reaction energy: -2 ± 1 kcal/mol
barrier: 40 ± 1 kcal/mol

reactant: C1=CCC=C1.FCCN=C=S
product: FC/C=N/C(=S)C1C=CCC1
reaction energy: -5 ± 1 kcal/mol
barrier: 40 ± 1 kcal/mol

reactant: C1=CCC=C1.FCCN=C=S
product: F[C@H](CN=C=S)[C@H]1C=CCC1
reaction energy: -23 ± 1 kcal/mol
barrier: 56 ± 1 kcal/mol

reactant: C1=CCC=C1.CN=C=S
product: CN1C(=S)[C@H]2C=C[C@@H]1C2
reaction energy: -15 ± 1 kcal/mol
barrier: 27 ± 1 kcal/mol

reactant: C1=CCC=C1.CN=C=S
product: CNC(=S)C1C=CC=C1
reaction energy: -17 ± 1 kcal/mol
barrier: 35 ± 1 kcal/mol

reactant: C1=CCC=C1.CN=C=S
product: C=NC(=S)C1CC=CC1
reaction energy: -3 ± 1 kcal/mol
barrier: 39 ± 1 kcal/mol

reactant: C1=CCC=C1.CN=C=S
product: C/N=C(/S)C1C=CC=C1
reaction energy: -1 ± 1 kcal/mol
barrier: 39 ± 1 kcal/mol

reactant: C1=CCC=C1.CN=C=S
product: C=NC(=S)C1C=CCC1
reaction energy: -4 ± 1 kcal/mol
barrier: 41 ± 1 kcal/mol

reactant: C1=CCC=C1.CN=C=S
product: S=C=NCC1C=CCC1
reaction energy: -22 ± 1 kcal/mol
barrier: 50 ± 2 kcal/mol

reactant: C1=CCC=C1.CN=C=S
product: CN(C=S)C1C=CC=C1
reaction energy: -7 ± 1 kcal/mol
barrier: 54 ± 1 kcal/mol

reactant: C1=CCC=C1.Nc1ccc(CN=C=S)cc1
product: Nc1ccc(/C=N\C(=S)C2CC=CC2)cc1
reaction energy: -10 ± 1 kcal/mol
barrier: 35 ± 1 kcal/mol

reactant: C1=CCC=C1.O=CCN=C=S
product: S=C=NC[C@H]1O[C@@H]2C=C[C@H]1C2
reaction energy: -14 ± 1 kcal/mol
barrier: 18 ± 1 kcal/mol

reactant: C1=CCC=C1.O=CCN=C=S
product: S=C=N/C=C/OC1C=CCC1
reaction energy: -8 ± 1 kcal/mol
barrier: 30 ± 1 kcal/mol

reactant: C1=CCC=C1.O=CCN=C=S
product: O=C/C=N/C(=S)C1CC=CC1
reaction energy: -7 ± 1 kcal/mol
barrier: 36 ± 1 kcal/mol

reactant: C1=CCC=C1.O=CCN=C=S
product: O=C(CN=C=S)C1C=CCC1
reaction energy: -26 ± 1 kcal/mol
barrier: 38 ± 1 kcal/mol

reactant: C1=CCC=C1.O=CCN=C=S
product: S=C=NCCOC1C=CC=C1
reaction energy: -3 ± 1 kcal/mol
barrier: 42 ± 1 kcal/mol

reactant: C1=CCC=C1.O=CCN=C=S
product: O=C(CN=C=S)C1CC=CC1
reaction energy: -26 ± 1 kcal/mol
barrier: 48 ± 1 kcal/mol

reactant: C1=CCC=C1.O=CCN=C=S
product: C=NC(=S)[C@H]1CC=C[C@H]1C=O
reaction energy: -4 ± 1 kcal/mol
barrier: 54 ± 2 kcal/mol

reactant: C1=CCC=C1.CCCN=C=S
product: CCC/N=C1/S[C@H]2C=C[C@@H]1C2
reaction energy: -9 ± 1 kcal/mol
barrier: 27 ± 1 kcal/mol

reactant: C1=CCC=C1.CCCN=C=S
product: CC/C=N\C(=S)C1CC=CC1
reaction energy: -6 ± 1 kcal/mol
barrier: 37 ± 1 kcal/mol

reactant: C1=CCC=C1.CCCN=C=S
product: S=C=NCCCC1C=CCC1
reaction energy: -18 ± 1 kcal/mol
barrier: 60 ± 1 kcal/mol

reactant: C1=CCC=C1.CCCN=C=S
product: CCC(N=C=S)C1CC=CC1
reaction energy: -22 ± 1 kcal/mol
barrier: 82 ± 1 kcal/mol

reactant: C1=CCC=C1.S=C=NCS
product: SC/N=C1/S[C@H]2C=C[C@@H]1C2
reaction energy: -13 ± 1 kcal/mol
barrier: 23 ± 1 kcal/mol

reactant: C1=CCC=C1.S=C=NCS
product: S=C(/N=C\S)C1CC=CC1
reaction energy: -12 ± 1 kcal/mol
barrier: 36 ± 1 kcal/mol

reactant: C1=CCC=C1.S=C=NCS
product: S=C=NCSC1C=CCC1
reaction energy: -21 ± 1 kcal/mol
barrier: 37 ± 1 kcal/mol

reactant: C1=CCC=C1.S=C=NCS
product: S=C(/N=C\S)C1C=CCC1
reaction energy: -13 ± 1 kcal/mol
barrier: 38 ± 1 kcal/mol

reactant: C1=CCC=C1.S=C=NCS
product: S=C=NCSC1CC=CC1
reaction energy: -20 ± 1 kcal/mol
barrier: 49 ± 1 kcal/mol